Calculated relative energies of isomers, kcal/mol (gas phase, no zero-point energy; best shapes found; machine-learned potential)

CN(C)C(=O)C[N+](=O)[O-] < CN(C)C(=O)CON=O < CN(C)C(=O)/C=[N+](/[O-])O < C=[N+]([O-])OC(=O)N(C)C < CN(C)C1(ON=O)CO1 < C=C(O[N+](=O)[O-])N(C)C < C/N=C(\[O-])C[N+](=O)OC
0.0, 1.6 ± 0.6, 4.1 ± 0.6, 12.7 ± 0.6, 35.7 ± 0.6, 50.1 ± 0.6, 63.4 ± 0.6

---

CC=C=C/N=C\F < CC=C=C/N=C/F < CC#C/C=N\CF < C=NC(F)C#CC < C=NC=C=C(C)F < C=C=C=CNCF
0.0, 1.6 ± 0.5, 3.1 ± 0.5, 7.2 ± 0.5, 9.7 ± 0.5, 12.2 ± 0.5

---

O=C(O)CCl < O=C(Cl)CO < O=CC(O)Cl < O/C=C(/O)Cl < OC1(Cl)CO1
0.0, 11.4 ± 0.3, 19.1 ± 0.3, 29.1 ± 0.3, 38.4 ± 0.3

---

C/C(O)=C/C(=O)CN(C)C < CC(=O)CC(=O)CN(C)C < CC(=O)/C=C(/O)CN(C)C < C=C(O)CC(=O)CN(C)C < CN(C)/C=C1/CC(C)(O)O1 < CC1(O)C=C([O-])C[N+]1(C)C
0.0, 3.4 ± 0.7, 5.5 ± 0.7, 11.8 ± 0.7, 27.2 ± 0.7, 28.2 ± 0.7

---

CP1CCC(OC(F)(F)F)C1 < CP(C)CC(C=O)C(F)(F)F < C[C@@H](OC(F)(F)F)[C@@H]1CP1C < CP(C)C/C=C/OC(F)(F)F
0.0, 10.0 ± 0.8, 15.8 ± 0.8, 18.3 ± 0.8

---

CSCC(=O)c1ccc(Cl)cc1 < CS/C=C(/O)c1ccc(Cl)cc1 < C[S+]1CC(=O)C2=C1CC(Cl)=C[CH-]2
0.0, 12.3 ± 0.8, 60.1 ± 0.9

---

OC1(F)CCCO1 < O=C(F)CCCO < O[C@@H]1CC[C@]1(O)F < OCC/C=C(\O)F < OCC/C=C(/O)F
0.0, 0.3 ± 0.5, 20.1 ± 0.5, 20.8 ± 0.5, 26.0 ± 0.5

---

C=CCC(F)F < C=CC(F)CF < FC[C@@H]1C[C@@H]1F
0.0, 9.4 ± 0.4, 17.7 ± 0.4

---

N[C@@H]1C=COC[C@@]1(N)Cl < N[C@@]1(Cl)COC[C@H]2N[C@H]21 < N=C(Cl)CO/C=C\CN
0.0, 17.2 ± 0.6, 23.4 ± 0.7

---

CC(F)(F)C(=O)F < CC(=O)C(F)(F)F < C=C(O)C(F)(F)F < CC1(F)OC1(F)F
0.0, 4.2 ± 0.5, 13.2 ± 0.5, 26.2 ± 0.5